Calculated barriers (electronic energies, gas phase; relative to separate molecules; machine-learned potential)

product, barrier (kJ/mol)

From C=CO.CN(C)C#N
CN(C)C(=N)CC=O	93 ± 2  (addition)
CN(C)C(O)CC#N	200 ± 2
CN=C=NCC(C)O	359 ± 9

From C=CO.N#CCc1ccccc1
N=C(CC=O)Cc1ccccc1	100 ± 4  (addition)
N#CCC1=CC=CC(CC=O)C1	187 ± 4  (addition)
N#CCC1=CC=CCC1CC=O	190 ± 4  (addition)
N#CC[C@@H]1C=CC=C[C@H]1CC=O	193 ± 4  (addition)
N#CCC1(/C=C\O)C=CCC=C1	254 ± 4  (addition)

From C=CO.N#Cc1ccc(C(F)(F)F)cc1
N#CC1=C[C@@H](CC=O)[C@H](C(F)(F)F)C=C1	184 ± 4  (addition)

From C=CO.N#CS
CC=O.N=C=S	23 ± 2
N=C(S)CC=O	85 ± 2  (addition)
O=CC/N=C/S	170 ± 2  (addition)

From C=CO.N#Cc1ccncc1
N=C(CC=O)c1ccncc1	99 ± 3  (addition)
N#CC1=C[C@@H]2N=C[C@H]1C[C@@H]2O	130 ± 3  ([4+2] cycloaddition)
N#CC1=CC=NC(CC=O)C1	174 ± 3  (addition)
N#CC1=CC=NCC1CC=O	190 ± 3  (addition)
O[C@@H]1C[C@H]2C=NC=CC2=C=N1	204 ± 3  ([4+2] cycloaddition)

From C#N.C=CO
N=CCC=O	98 ± 1  (addition)
CC=O.[C-]#[NH+]	148 ± 2
C=NCC=O	181 ± 1  (addition)
C=COC=N	230 ± 2  (addition)
N=CC1CO1	283 ± 2
C=C/N=C\O	328 ± 1
[CH]N/C=C\O	419 ± 2  (addition)